Calculated relative energies of isomers, eV (gas phase, no zero-point energy; best shapes found; ±0.03 eV)

isomer,energy
C=C(/N=C/C=N)C(C)Br,0.00
C=C(N=C=CN)C(C)Br,0.71
C[C@@H](Br)[C@]1(C)N=C1C=N,0.74

isomer,energy
C/N=C(/Cl)CCC(=O)Br,0.00
C=C(Cl)N(C)CC(=O)Br,0.48
CN1CC1(Cl)CC(=O)Br,0.82
C=C(Br)ON(C)C(=C)Cl,2.93